Computed reactions and their energies (electronic energies, gas phase; products apart; closed-shell steps only; ±0.02 eV)

product, reaction energy (eV)

# c1cn(C2CO2)nn1
O=CCn1nccn1	-1.09
O=CCn1ccnn1	-0.88
c1cnn(C2CO2)n1	-0.20
CC(=O)n1ccnn1	-1.61
C1=NN=N[C@H]1[C@@H]1CO1	0.94
OC[C]n1ccnn1	1.69

# C/C(=C/S)CN
CC(C=S)CN	0.03
CC([C]S)CN	2.05
CC1(CS)CN1	0.40
C=C(C=S)CN.[H][H]	1.38
C=C(CN)CS	0.07

# COC(=O)C1(C(C)=N)CCC1
CC#N.COC(=O)C1CCC1	0.27
C.COC(=O)C1(C#N)CCC1	0.28

# CCC(C)(NN)OC1CC1
CC/C(C)=N/N.OC1CC1	0.28